Calculated start, saddle point and product (gas phase, no zero-point energy; from a machine-learned potential, ±0.7 kcal/mol)

CNC(SN=O)C(C)=S → C=C1SONSC1NC

Reactant (Å):
C 0.7 0.8 2.2
N 0.8 -0.2 1.1
C 0.3 0.3 -0.1
S -1.5 1.0 -0.1
N -2.5 -0.2 0.7
O -2.0 -1.2 1.0
C 0.3 -0.8 -1.2
C 0.1 -0.2 -2.6
S 0.5 -2.3 -0.9
H -0.4 1.0 2.5
H 1.2 0.4 3.1
H 1.2 1.7 1.9
H 0.4 -1.1 1.3
H 0.8 1.1 -0.5
H -1.0 -0.3 -2.9
H 0.4 0.8 -2.7
H 0.7 -0.8 -3.3

Transition state (Å), 37.7 kcal/mol above it:
C 1.3 1.1 2.1
N 1.2 0.1 1.1
C 0.4 0.3 -0.0
S -1.5 0.7 0.4
N -2.3 -0.5 -0.7
O -2.2 -1.7 -0.2
C 0.2 -0.8 -1.0
C -0.4 -0.5 -2.2
S 0.0 -2.3 -0.4
H 0.3 1.3 2.5
H 2.0 0.8 2.9
H 1.7 2.0 1.6
H 1.0 -0.9 1.4
H 0.7 1.3 -0.5
H -1.7 -0.4 -1.7
H -0.3 0.5 -2.6
H -0.5 -1.3 -3.0

Product (Å), at +12.5 kcal/mol:
C 1.1 1.0 2.0
N 1.0 0.0 0.9
C 0.1 0.4 -0.1
S -1.6 0.8 0.4
N -2.4 -0.7 -0.0
O -1.6 -1.8 0.4
C 0.1 -0.6 -1.2
C 0.4 -0.4 -2.5
S -0.5 -2.2 -0.8
H 0.2 1.4 2.4
H 1.8 0.7 2.8
H 1.6 1.9 1.5
H 0.6 -0.8 1.4
H 0.5 1.4 -0.5
H -2.5 -0.8 -1.0
H 0.9 0.6 -2.8
H 0.3 -1.1 -3.3

Changing bonds at start, saddle and product (Å; atoms numbered as listed): C8-H15 1.09, 1.43, 3.33; N5-H15 3.90, 1.23, 1.02; O6-S9 3.38, 2.36, 1.68